Lowest calculated barriers found (gas phase, electronic energies; products apart; closed-shell steps only; from a machine-learned potential)

N#Cc1ccc(C(=O)CCC(=O)CO)cc1

| product | barrier (kcal/mol) | reaction energy (kcal/mol) |
|---|---|---|
| C=O.N#Cc1ccc(C(=O)CCC=O)cc1 | 108.3 ± 1.1 | 27.1 ± 1.1 |


CC(C)(C)C(=O)CCC=O

| product | barrier (kcal/mol) | reaction energy (kcal/mol) |
|---|---|---|
| CC(C)(C)C1(O)CC=CO1 | 42.4 ± 0.4 | 5.4 ± 0.4 |
| CC(C)(C)C1=CCC(O)O1 | 45.1 ± 0.5 | 4.1 ± 0.4 |
| CC(C)(C)/C(O)=C/CC=O | 56.5 ± 0.4 | 9.5 ± 0.4 |
| C=C(C)C.O=CCCC=O | 85.3 ± 0.4 | 29.4 ± 0.4 |
| CC(C)C.O=C=CCC=O | 88.0 ± 0.4 | 31.1 ± 0.4 |
| CCC(=O)C(C)(C)CC=O | 99.3 ± 0.4 | 0.8 ± 0.4 |


CS(=O)C(=O)CCC(=O)C1CO1

| product | barrier (kcal/mol) | reaction energy (kcal/mol) |
|---|---|---|
| CSO.O=C=CCC(=O)C1CO1 | 38.5 ± 0.8 | 24.6 ± 0.9 |
| CS(=O)C1=CCC(O)(C2CO2)O1 | 45.2 ± 0.8 | 9.8 ± 0.8 |
| CS(=O)C(=O)CCC(=O)CC=O | 63.5 ± 2.2 | -22.5 ± 0.8 |


C#CCC(=O)CCC=O

| product | barrier (kcal/mol) | reaction energy (kcal/mol) |
|---|---|---|
| C#CCC1(O)CC=CO1 | 45.3 ± 0.4 | 5.2 ± 0.4 |
| C#CCC1=CCC(O)O1 | 46.1 ± 0.4 | 5.0 ± 0.4 |
| O=C1C=C=CC(O)CC1 | 46.8 ± 0.4 | 3.5 ± 0.4 |
| C=C1CC(=O)CC=CO1 | 61.9 ± 0.4 | -15.8 ± 0.4 |
| O=CCCc1ccco1 | 62.0 ± 0.4 | -28.2 ± 0.4 |
| C#CCC1CCC(=O)O1 | 62.4 ± 0.4 | -17.9 ± 0.4 |
| C=C=CC(=O)CCC=O | 63.0 ± 0.4 | -3.2 ± 0.4 |
| C#C/C=C(/O)CCC=O | 64.6 ± 0.4 | 7.4 ± 0.4 |
| C=C1CC(=O)C1CC=O | 66.3 ± 2.0 | -7.4 ± 0.4 |
| O=CCCC1C=C=CO1 | 66.4 ± 0.4 | 43.0 ± 0.4 |
| C#CCC(=O)C/C=C/O | 74.1 ± 0.4 | 10.8 ± 0.4 |
| C#CC/C(O)=C/CC=O | 76.1 ± 0.4 | 11.6 ± 0.4 |
| C=C1CC(=O)CC1C=O | 77.1 ± 2.0 | -28.5 ± 0.4 |


CSC(=O)CCC(=O)C#N

| product | barrier (kcal/mol) | reaction energy (kcal/mol) |
|---|---|---|
| CSC1(O)CC=C(C#N)O1 | 42.0 ± 0.7 | 13.0 ± 0.7 |
| CSC1=CCC(O)(C#N)O1 | 51.6 ± 0.7 | 15.9 ± 0.7 |
| C=CC(=O)SC.N=C=C=O | 68.7 ± 0.7 | 68.6 ± 0.7 |
| CSC(=O)C/C=C(/O)C#N | 70.0 ± 0.7 | 7.8 ± 0.7 |
| CS/C(O)=C/CC(=O)C#N | 74.5 ± 0.7 | 19.8 ± 0.7 |
| CSC(=O)C/C=C(\O)C#N | 76.7 ± 0.7 | 3.2 ± 0.7 |


C[Si](C)(C)C(=O)CCC(=O)C(N)=O

| product | barrier (kcal/mol) | reaction energy (kcal/mol) |
|---|---|---|
| C[Si](C)(C)C1=CCC(O)(C(N)=O)O1 | 42.8 ± 0.9 | -0.7 ± 0.9 |
| C[Si](C)(C)/C(O)=C/CC(=O)C(N)=O | 49.6 ± 0.9 | 1.2 ± 0.9 |
| C[Si](C)(C)C(=O)CCC(=O)C(=N)O | 50.2 ± 0.9 | 13.2 ± 0.9 |
| C[Si](C)(C)C(=O)CCC1(O)OC1=N | 52.5 ± 0.9 | 42.3 ± 0.9 |
| C[Si](C)(C)C(=O)CCC1(O)NC1=O | 57.2 ± 0.9 | 44.0 ± 0.9 |